Calculated reactions, lowest barriers found (electronic energies, gas phase; products apart; from a machine-learned potential)

CNCSS

| product | reaction energy (kJ/mol) | barrier (kJ/mol) | kind |
|---|---|---|---|
| C[NH2+]CS[S-] | 57 ± 1 | 61 ± 1 | [1,4] hydrogen shift |
| C=NC.SS | 95 ± 1 | 175 ± 2 |  |
| C1NCSS1.[H][H] | 86 ± 1 | 295 ± 2 | loss of hydrogen |


N=C(N)C(O)(F)NCO

| product | reaction energy (kJ/mol) | barrier (kJ/mol) | kind |
|---|---|---|---|
| F.N=C(N)C(=O)NCO | -31 ± 3 | 149 ± 3 | loss of hydrogen fluoride |
| N=C(N)C([O-])(F)[NH2+]CO | 60 ± 3 | 159 ± 3 | [1,3] hydrogen shift |
| C=O.N=C(N)C(N)(O)F | 71 ± 3 | 178 ± 3 | loss of formaldehyde |
| C=NC(O)(F)C(=N)N.O | 82 ± 3 | 259 ± 3 | loss of water |


CN(S)/N=C\CC(C)(C)C

| product | reaction energy (kJ/mol) | barrier (kJ/mol) | kind |
|---|---|---|---|
| CN([S-])/[NH+]=C\CC(C)(C)C | 95 ± 3 | 132 ± 3 | [1,3] hydrogen shift |
| C/N=N/C=C/C(C)(C)C.S | 26 ± 3 | 188 ± 3 | loss of hydrogen sulfide |